Calculated relative energies of isomers, eV (electronic energies, gas phase; best shapes found; ±0.02 eV)

C[SiH2]C(C)C(=N)C=N  0.00
C[SiH2]/C(C)=C(\N)C=N  0.15
C[SiH2]C(C)=C=NCN  0.53
C[SiH2][C@]1(C)C(=N)[C@@H]1N  1.09
C/[SiH]=C(C)\C(N)=C/N  1.12
C[SiH2]/C(C)=C1\NC1N  1.19
C[SiH2][C@]1(C)[C@@H]2[C@@H](N)N21  1.93
C[SiH2]/C(C)=C1\[N-]C1[NH3+]  2.74

S=PCC(CCl)CBr  0.00
SP1CC(Br)(CCl)C1  0.05
SP1C[C@H](CCl)[C@@H]1Br  0.12